Calculated reactions (electronic energies, gas phase; relative to separate molecules; machine-learned potential)

C[C:2](CF)=[CH2:1].[O+](=[O:3])[O-:4]>>C[C:2]1(CF)[CH2:1][O:4]O[O:3]1
formed C1–O4, C2–O3
Ea = 3.8 ± 0.7 kcal/mol

C=C(C)[CH2:1]F.[O+](=[O:2])[O-:3]>>C=C(C)[CH:1](F)[O:2]O[OH:3]
broken C1–H4; formed C1–O2, H4–O3
Ea = 21.8 ± 2.2 kcal/mol